Calculated reaction path (gas phase, no zero-point energy; ±2 kJ/mol)

O=CCC(=O)B(O)O → C=COB(O)O.[C-]#[O+] (loss of carbon monoxide)

13
reactant, positions in Å
O -0.6 0.5 -2.1
C -0.4 0.3 -1.0
C -1.3 -0.7 -0.3
C -0.5 -1.7 0.6
O 0.7 -1.6 0.8
B 0.7 1.0 -0.1
O 1.9 1.2 -0.7
O 0.3 1.5 1.1
H -1.9 -0.2 0.4
H -1.9 -1.2 -1.0
H -1.0 -2.6 1.0
H 2.6 1.6 -0.1
H 1.0 1.9 1.7

13
transition state, 49 kJ/mol above the reactant
O -0.6 0.7 -2.2
C -0.3 0.4 -1.1
C -1.5 -0.7 -0.1
C -0.4 -1.5 0.3
O 0.7 -1.0 0.6
B 0.8 0.5 0.2
O 2.2 0.7 -0.2
O 0.2 1.4 1.1
H -1.7 0.2 0.5
H -2.3 -1.2 -0.6
H -0.5 -2.6 0.3
H 2.4 1.6 -0.2
H 0.8 1.6 1.8

13
product, -85 kJ/mol relative to the reactant
O -0.4 0.6 -3.2
C -0.1 1.1 -2.3
C -1.8 -0.8 0.3
C -0.6 -1.5 0.2
O 0.7 -0.9 0.1
B 1.1 0.3 0.6
O 2.3 0.6 0.3
O 0.2 1.0 1.4
H -1.8 0.3 0.4
H -2.7 -1.4 0.3
H -0.5 -2.5 0.1
H 2.6 1.5 0.6
H 0.6 1.8 1.7

Changing bonds at start, saddle and product (Å; atoms numbered as listed): C2–C3 1.52, 1.82, 3.58; C2–B6 1.60, 1.70, 3.17; O5–B6 2.72, 1.56, 1.37